Calculated relative energies of isomers, kJ/mol (gas phase, no zero-point energy; best shapes found; machine-learned potential, ±3 kJ/mol)

C/C(=C\Br)CC=C=S < C[C@]12C[C@H]1C(=S)[C@@H]2Br < C/C(=C\Br)CC#CS < C#CSC(Br)C(=C)C
0, 18, 52, 70

CC/C(N)=C(\O)OC=N < CCC1=C(O)OCNN1 < CCC(=C=O)NNCO
0, 92, 149

C=NCC(C)NCC(N)=O < C=NCC(C)(NC)C(N)=O < C=NC[C@]1(C)NC[C@]1(N)O < C[C@]12CNCN[C@]1(O)CN2
0, 12, 96, 138

CCOC1(N)NCCC1=O < CCOC(=N)C(=O)CCN < CCOC1(N)[NH2+]CC=C1[O-] < CCO[C@]1(N)N2CC[C@@]21O
0, 6, 121, 158